Lowest calculated barriers found (electronic energies, gas phase; products apart; closed-shell steps only; from a machine-learned potential, ±0.8 kcal/mol)

Start: CC(=O)OC(Br)CCC(C)C

| product | reaction energy (kcal/mol) | barrier (kcal/mol) | kind |
|---|---|---|---|
| CC(=O)O.CC(C)C/C=C/Br | +17.1 | 57.0 | loss of acetic acid |
| C=C=O.CC(C)CCC(O)Br | +37.2 | 73.8 | loss of ketene |
| C=C(O)OC(Br)CCC(C)C | +27.4 | 76.2 | [1,3] hydrogen shift |
| CC(=O)[C@H](C[C@H](O)Br)C(C)C | +10.2 | 90.2 |  |
| CC(C)CCC(=O)Br.C[C]O | +70.9 | 97.1 |  |
| CC(C)[C@H]1C[C@@H](Br)O[C@H](C)O1 | +15.1 | 103.5 |  |
| C.CC(C)[C@H]1C[C@@H](Br)OC1=O | +6.6 | 108.2 | loss of methane |